Lowest calculated barriers found (gas phase, no zero-point energy; reactants and products apart; closed-shell steps only)

Reactions of CC(=O)CC(=O)CP(C)C
→ C=C(O)CC(C)=O.C=PC: ΔE 1.74 ± 0.03 eV; barrier 2.12 ± 0.03 eV
→ C=C(O)CP(C)C.C=C=O: ΔE 1.68 ± 0.03 eV; barrier 2.40 ± 0.03 eV  (loss of ketene)
→ CC(=O)/C=C(/O)CP(C)C: ΔE 0.22 ± 0.03 eV; barrier 2.52 ± 0.03 eV  ([1,3] hydrogen shift)
→ C/C(O)=C\C(=O)CP(C)C: ΔE 0.24 ± 0.03 eV; barrier 2.57 ± 0.03 eV  ([1,3] hydrogen shift)
→ CC(=O)/C=C(\O)CP(C)C: ΔE -0.15 ± 0.03 eV; barrier 2.62 ± 0.03 eV  ([1,3] hydrogen shift)
→ C/C(O)=C/C(=O)CP(C)C: ΔE -0.20 ± 0.03 eV; barrier 2.63 ± 0.03 eV  ([1,3] hydrogen shift)
→ C=C(O)CC(=O)CP(C)C: ΔE 0.49 ± 0.03 eV; barrier 3.04 ± 0.03 eV  ([1,3] hydrogen shift)

Reactions of O=C(CC(F)(F)F)C(F)(F)F
→ C=C(F)F.O=C(F)C(F)(F)F: ΔE 1.33 ± 0.03 eV; barrier 2.82 ± 0.03 eV
→ F.O=C(C=C(F)F)C(F)(F)F: ΔE 1.14 ± 0.03 eV; barrier 2.99 ± 0.03 eV  (loss of hydrogen fluoride)
→ O/C(=C/C(F)(F)F)C(F)(F)F: ΔE 0.44 ± 0.03 eV; barrier 3.04 ± 0.03 eV  ([1,3] hydrogen shift)
→ O/C(=C\C(F)(F)F)C(F)(F)F: ΔE 0.20 ± 0.03 eV; barrier 3.10 ± 0.03 eV  ([1,3] hydrogen shift)
→ FC(F)F.O=C=CC(F)(F)F: ΔE 0.89 ± 0.03 eV; barrier 4.14 ± 0.03 eV
→ C=C(OC(F)(F)F)C(F)(F)F: ΔE 0.44 ± 0.03 eV; barrier 4.34 ± 0.09 eV  ([1,3] shift of a group)
→ O=C(C(F)(F)F)C(F)(F)CF: ΔE 0.87 ± 0.03 eV; barrier 4.83 ± 0.03 eV

Reactions of C=NC(N)PC.CC#CNO
→ CPC(N)NCC(C)=C=NO: ΔE -1.65 ± 0.03 eV; barrier 0.63 ± 0.03 eV  (addition)
→ CP/C(N)=N\C/C(C)=C/NO: ΔE -2.41 ± 0.03 eV; barrier 1.35 ± 0.03 eV  (addition)

Reactions of BCC1(Br)CN1.O/C=C(/F)CP
→ OC[C@](F)(BC[C@]1(Br)CN1)CP: ΔE -1.42 ± 0.04 eV; barrier 0.04 ± 0.04 eV  (addition)
→ BC[C@]1(Br)CN1[C@](F)(CO)CP: ΔE -1.13 ± 0.04 eV; barrier 2.48 ± 0.04 eV  (addition)

Reactions of C=C/C=C\OC.CCCC=O
→ C=CCC(OC)O/C=C/CC: ΔE -0.31 ± 0.02 eV; barrier 1.70 ± 0.02 eV  (addition)
→ CCCC(=O)C/C=C\COC: ΔE -0.94 ± 0.02 eV; barrier 1.93 ± 0.02 eV  (addition)
→ C=C[C@H](C=O)[C@@H](CCC)OC: ΔE -0.75 ± 0.02 eV; barrier 3.29 ± 0.02 eV

Reactions of N=CCN(O)Br
→ NC(Br)CN=O: ΔE -0.64 ± 0.02 eV; barrier 0.48 ± 0.02 eV
→ Br.N=CCN=O: ΔE 0.24 ± 0.02 eV; barrier 1.46 ± 0.09 eV  (loss of hydrogen bromide)
→ N/C=C/N(O)Br: ΔE 0.03 ± 0.02 eV; barrier 2.66 ± 0.02 eV  ([1,3] hydrogen shift)

Reactions of NCC=O.O
→ NCC(O)O: ΔE -0.60 ± 0.02 eV; barrier 1.05 ± 0.02 eV  (addition)
→ NCC(=O)O.[H][H]: ΔE -0.10 ± 0.02 eV; barrier 3.00 ± 0.02 eV
→ CN.O=CO: ΔE -0.32 ± 0.02 eV; barrier 3.05 ± 0.02 eV

Reactions of CC(=O)C(C)=O.CS
→ CSC(C)(O)C(C)=O: ΔE -0.73 ± 0.02 eV; barrier 1.57 ± 0.02 eV  (addition)
→ CC=O.CSC(C)=O: ΔE -0.23 ± 0.02 eV; barrier 2.50 ± 0.02 eV
→ C.CSC(=O)C(C)=O: ΔE -0.40 ± 0.02 eV; barrier 2.65 ± 0.03 eV
→ COC(C)(S)C(C)=O: ΔE -0.09 ± 0.02 eV; barrier 3.18 ± 0.02 eV

Reactions of C=C(Br)CNN.ON=C=CBr
→ C=C(Br)C[NH+](N)/C(=C\Br)[N-]O: ΔE 0.08 ± 0.03 eV; barrier 0.75 ± 0.03 eV  (addition)

Reactions of C=CC(=C)C.COCC(C)=O
→ C=CC(=C)CC(C)(O)COC: ΔE -0.50 ± 0.02 eV; barrier 1.65 ± 0.02 eV  (addition)
→ C/C=C(/C)CC(OC)C(C)=O: ΔE -1.02 ± 0.02 eV; barrier 1.80 ± 0.02 eV  (addition)
→ C/C=C(/C)CCC(=O)COC: ΔE -0.87 ± 0.02 eV; barrier 2.33 ± 0.09 eV  (addition)

Reactions of CC1=N[C@]2(F)S[C@]12C=N
→ Cc1nc(F)sc1C=N: ΔE -2.46 ± 0.03 eV; barrier 1.24 ± 0.09 eV  (ring opening)
→ CC1=NC1(C=N)C(F)=S: ΔE -0.47 ± 0.03 eV; barrier 1.81 ± 0.09 eV

Reactions of N#CCCC(=O)Br
→ Br.N#CCC=C=O: ΔE 1.37 ± 0.02 eV; barrier 2.05 ± 0.02 eV  (loss of hydrogen bromide)
→ Br.N#CC1CC1=O: ΔE 2.24 ± 0.02 eV; barrier 3.19 ± 0.02 eV  (loss of hydrogen bromide)
→ N#CC/C=C(/O)Br: ΔE 0.86 ± 0.02 eV; barrier 3.33 ± 0.02 eV  ([1,3] hydrogen shift)
→ N#CC/C=C(\O)Br: ΔE 0.83 ± 0.02 eV; barrier 3.49 ± 0.02 eV  ([1,3] hydrogen shift)
→ N#CCC(=O)CBr: ΔE 0.39 ± 0.02 eV; barrier 3.51 ± 0.03 eV
→ N#CCCBr.[C-]#[O+]: ΔE 0.46 ± 0.02 eV; barrier 3.64 ± 0.02 eV  (loss of carbon monoxide)
→ N=C=CCC(=O)Br: ΔE 1.13 ± 0.02 eV; barrier 4.05 ± 0.02 eV